Calculated barriers (gas phase, no zero-point energy; relative to separate molecules; ±3 kJ/mol)

[FH:3].c1cc(-c2ccncc2)[n:2][cH:1]c1>>[FH:3].c1cc(-c2ccncc2)[nH+:2][c-:1]c1
broken C1–H4, F3–H5; formed N2–H5, H4–F3
Ea = 117 kJ/mol

[FH:3].c1cc(-c2ccncc2)[n:2][cH:1]c1>>C1=C[CH:1]([F:3])[NH:2]C(c2ccncc2)=C1
broken F3–H4; formed C1–F3, N2–H4
Ea = 144 kJ/mol

[FH:3].c1ccc(-c2ccn[cH:1][cH:2]2)nc1>>C1=N[CH:1]([F:3])[CH2:2]C(c2ccccn2)=C1
broken F3–H4; formed C1–F3, C2–H4
Ea = 252 kJ/mol

[FH:3].c1ccc(-[c:1]2ccnc[cH:2]2)nc1>>C1=C[C:1](c2ccccn2)([F:3])[CH2:2]C=N1
broken F3–H4; formed C1–F3, C2–H4
Ea = 258 kJ/mol

[FH:3].c1cn[c:1](-c2ccncc2)[cH:2]c1>>C1=C[CH2:2][C:1](c2ccncc2)([F:3])N=C1
broken F3–H4; formed C1–F3, C2–H4
Ea = 261 kJ/mol

[FH:3].c1cnc(-c2ccnc[cH:2]2)[cH:1]c1>>C1=C[CH2:1]/C(=C2/C=CN=C[CH:2]2[F:3])N=C1
broken F3–H4; formed C1–H4, C2–F3
Ea = 316 kJ/mol

C[C:1](Cc1ccccn1)=[O:2].[FH:3]>>C[C:1](Cc1ccccn1)([OH:2])[F:3]
broken F3–H4; formed C1–F3, O2–H4
Ea = 129 kJ/mol

CC(=O)Cc1c[cH:1][cH:2]cn1.[FH:3]>>CC(=O)CC1=C[CH:1]([F:3])[CH2:2]C=N1
broken F3–H4; formed C1–F3, C2–H4
Ea = 257 kJ/mol

CC(=O)Cc1c[cH:1][cH:2]cn1.[FH:3]>>CC(=O)CC1=C[CH2:1][CH:2]([F:3])C=N1
broken F3–H4; formed C1–H4, C2–F3
Ea = 289 kJ/mol

C[C:2]([CH2:1]c1ccccn1)=[O:3].[FH:4]>>C[C:2][OH:3].c1ccc([CH2:1][F:4])nc1
broken C1–C2, F4–H5; formed C1–F4, O3–H5
Ea = 445 kJ/mol

ClCc1ccc[cH:1][n:2]1.[SH2:3]>>ClCC1=CC=C[CH:1]([SH:3])[NH:2]1
broken S3–H4; formed C1–S3, N2–H4
Ea = 130 kJ/mol

ClC[c:2]1cc[cH:1]cn1.[SH2:3]>>ClC[C:2]1([SH:3])C=C[CH2:1]C=N1
broken S3–H4; formed C1–H4, C2–S3
Ea = 192 kJ/mol

ClCc1n[cH:1]cc[cH:2]1.[SH2:3]>>ClCC1=N[CH:1]([SH:3])C=C[CH2:2]1
broken S3–H4; formed C1–S3, C2–H4
Ea = 194 kJ/mol

ClCc1n[cH:1]cc[cH:2]1.[SH2:3]>>ClCC1=N[CH2:1]C=C[CH:2]1[SH:3]
broken S3–H4; formed C1–H4, C2–S3
Ea = 208 kJ/mol

ClC[c:2]1cc[cH:1]cn1.[SH2:3]>>ClC[C@@H:2]1C=C[C@@H:1]([SH:3])C=N1
broken S3–H4; formed C1–S3, C2–H4
Ea = 215 kJ/mol

ClCc1c[cH:1][cH:2]cn1.[SH2:3]>>ClCC1=C[CH2:1][CH:2]([SH:3])C=N1
broken S3–H4; formed C1–H4, C2–S3
Ea = 263 kJ/mol